Lowest calculated barriers found (electronic energies, gas phase; products apart; closed-shell steps only; from a machine-learned potential, ±0.6 kcal/mol)

N#CC([SiH3])CCCO

| product | barrier (kcal/mol) | reaction energy (kcal/mol) |
|---|---|---|
| OCCCC=C=N[SiH3] | 56.9 | 12.6 |
| CCCC(C#N)[SiH2]O | 66.2 | -43.9 |
| C=CCO.N=C=C[SiH3] | 67.9 | 44.9 |
| C=CCC([SiH3])C#N.O | 70.7 | 12.7 |
| N=C=C([SiH3])CCCO | 88.7 | 22.1 |
| [C-]#[N+][SiH2]CCCCO | 93.2 | -7.3 |
| N=C1[C@H](O)CC[C@H]1[SiH3] | 96.1 | -2.8 |